Calculated relative energies of isomers, kJ/mol (electronic energies, gas phase; best shapes found; ±2 kJ/mol)

| isomer | energy |
|---|---|
| FC(Cl)=C=CC(=S)Cl | 0 |
| FC1(Cl)S[C]C=C1Cl | 52 |
| F/C(Cl)=C1/C(=S)C1Cl | 53 |
| F[C@]1(Cl)SC2=C1[C@H]2Cl | 218 |

| isomer | energy |
|---|---|
| N#COC1=CC(F)C1=O | 0 |
| N#COC(=C=O)/C=C/F | 40 |
| N#COC1=CC(F)=C1O | 220 |

| isomer | energy |
|---|---|
| NCC#CCCF | 0 |
| C=C=C(CN)CF | 2 |
| NCC(F)=C1CC1 | 16 |
| FCC/C=C1\CN1 | 36 |
| [NH3+]CC#C[CH-]CF | 213 |
| FCCC1=[C-]C[NH2+]1 | 244 |

| isomer | energy |
|---|---|
| OCC1(O)CSCS1 | 0 |
| OC1(S)COCSC1 | 42 |
| CSCOCC(=O)S | 61 |
| COCSCC(O)=S | 77 |
| [CH2-][SH+]COCC(=O)S | 315 |

| isomer | energy |
|---|---|
| CC1(O)ON=NC(C=O)=C1N | 0 |
| CC1(O)ON=N/C(=C/O)C1=N | 33 |
| C/C(O)=C(N)\C(C=O)=N/N=O | 129 |

| isomer | energy |
|---|---|
| C=[N+]=[PH](C)C(=O)[S-] | 0 |
| C=NSC(=O)PC | 21 |
| CN1OC(=S)P1C | 133 |
| C=NOC(=S)PC | 149 |
| C=NO/C(S)=P\C | 191 |
| C=[NH+]O/C([S-])=P/C | 258 |

| isomer | energy |
|---|---|
| C[C@H]1CCCCN[C@H]1C | 0 |
| C=N[C@@H](C)[C@@H](C)CCC | 47 |
| C=CCC[C@H](C)[C@H](C)N | 48 |
| C=CNCCCCCC | 56 |
| C[C-]1CCCC[NH2+]C1C | 323 |

| isomer | energy |
|---|---|
| C1CNC2(CCCO2)OC1 | 0 |
| C=CCC(=O)NCCCO | 15 |
| C=CCC(=O)OCCCN | 26 |
| C=CCC1(O)NCCCO1 | 35 |
| C[C@H]1C[C@]2(O)OCCCN12 | 45 |
| C=CC/C(O)=N/CCCO | 71 |

| isomer | energy |
|---|---|
| C=C=C(O)C(F)F | 0 |
| OCC#CC(F)F | 24 |
| FC(F)/C=C1\CO1 | 24 |
| OCC(F)=C=CF | 52 |

| isomer | energy |
|---|---|
| C=C(CC)[C@H](C)C[Si@H](N)F | 0 |
| CC[C@@H]1[C@H](F)[Si@H](N)C[C@H]1C | 156 |
| CC[C@]1(CF)N[SiH2]C[C@H]1C | 200 |
| CC[C@]1(CF)[C@H](C)C[Si@H]1N | 214 |
| CC/C(=C/F)C(C)C[SiH2]N | 243 |